Computed reactions and barriers (gas phase, no zero-point energy; reactants and products apart; closed-shell steps only)

reactant: C[C:1](CS)=[O:2].c1c[cH:4][nH][cH:3]1
product: C[C@@:1]1(CS)[O:2][C@@H:3]2C=C[C@H:4]1N2
bonds: formed C1–C4, O2–C3
reaction energy: 16.1 ± 0.7 kcal/mol
barrier: 32.8 ± 0.7 kcal/mol

reactant: CC(=O)C[SH:1].c1c[cH:3][nH][cH:2]1
product: CC(=O)C[S:1][CH:3]1C=C[CH2:2]N1
bonds: broken S1–H4; formed S1–C3, H4–C2
reaction energy: 3.1 ± 0.7 kcal/mol
barrier: 37.5 ± 0.7 kcal/mol

reactant: CC(=O)C[SH:1].c1c[cH:2][cH:3][nH]1
product: CC(=O)C[S:1][CH:3]1NC=C[CH2:2]1
bonds: broken S1–H4; formed S1–C3, H4–C2
reaction energy: -0.1 ± 0.7 kcal/mol
barrier: 42.4 ± 0.7 kcal/mol

reactant: C[C:1](CS)=[O:2].c1c[cH:3]c[nH]1
product: C[C:1](CS)([OH:2])[c:3]1cc[nH]c1
bonds: broken C3–H4; formed C1–C3, O2–H4
reaction energy: -14.2 ± 0.7 kcal/mol
barrier: 65.7 ± 0.7 kcal/mol

reactant: CP(C)[CH3:3].C[C:1](CS)=[O:2]
product: CP(C)[CH2:3][C:1](C)(CS)[OH:2]
bonds: broken C3–H4; formed C1–C3, O2–H4
reaction energy: -11.4 ± 0.6 kcal/mol
barrier: 76.0 ± 0.6 kcal/mol

reactant: C=C[C:3](OC)=[CH2:2].O=C(CCS)[OH:1]
product: C=C[C:3](OC)([O:1]C(=O)CCS)[CH3:2]
bonds: broken O1–H4; formed O1–C3, H4–C2
reaction energy: -8.3 ± 0.8 kcal/mol
barrier: 30.9 ± 0.8 kcal/mol

reactant: COC(C=[CH2:4])=[CH2:3].O[C:1](CCS)=[O:2]
product: COC1=C[CH2:4][O:2][C:1](O)(CCS)[CH2:3]1
bonds: formed C1–C3, O2–C4
reaction energy: -9.0 ± 0.8 kcal/mol
barrier: 37.5 ± 0.8 kcal/mol

reactant: C=C(OC)[CH:2]=[CH2:3].O=C(O)C[CH2:1]S
product: C=C(OC)[C@@H:2]([C@@H:1](S)CC(=O)O)[CH3:3]
bonds: broken C1–H4; formed C1–C2, H4–C3
reaction energy: -21.3 ± 0.8 kcal/mol
barrier: 55.1 ± 2.2 kcal/mol

reactant: C=C[C:3](OC)=[CH2:2].O=C(O)CC[SH:1]
product: C=C[CH:3](OC)[CH2:2][S:1]CCC(=O)O
bonds: broken S1–H4; formed S1–C2, H4–C3
reaction energy: -14.4 ± 0.8 kcal/mol
barrier: 68.1 ± 0.8 kcal/mol

reactant: C=C(C)[CH:3]=[CH2:4].SC[c:1]1cc[c:2](Cl)cc1
product: C=C(C)[C@H:3]1[C@@:1]2(CS)C=C[C@:2](Cl)(C=C2)[CH2:4]1
bonds: formed C1–C3, C2–C4
reaction energy: 4.2 ± 1.0 kcal/mol
barrier: 33.6 ± 1.0 kcal/mol

reactant: C=C(C)[CH:3]=[CH2:4].SCc1c[cH:2]c(Cl)c[cH:1]1
product: C=C(C)[C@H:3]1[C@@H:2]2C=C(CS)[C@@H:1](C=C2Cl)[CH2:4]1
bonds: formed C1–C4, C2–C3
reaction energy: 4.1 ± 1.0 kcal/mol
barrier: 35.9 ± 1.0 kcal/mol

reactant: CC(C=[CH2:3])=[CH2:2].SCc1ccc(Cl)[cH:1]c1
product: CC(=C[CH2:3][c:1]1cc(CS)ccc1Cl)[CH3:2]
bonds: broken C1–H4; formed C1–C3, H4–C2
reaction energy: -23.7 ± 1.0 kcal/mol
barrier: 42.7 ± 2.2 kcal/mol

reactant: CC(C=[CH2:3])=[CH2:2].SCc1ccc(Cl)[cH:1]c1
product: C/C(=C\[CH3:3])[CH2:2][c:1]1cc(CS)ccc1Cl
bonds: broken C1–H4; formed C1–C2, H4–C3
reaction energy: -23.5 ± 1.0 kcal/mol
barrier: 75.9 ± 1.0 kcal/mol

reactant: C/C(=N/[NH2:1])C(S)[CH:2]=[O:3]
product: CC1=N[NH:1][C@H:2]([OH:3])[C@H]1S
bonds: broken N1–H4; formed N1–C2, O3–H4
reaction energy: -12.8 ± 0.6 kcal/mol
barrier: 28.2 ± 0.6 kcal/mol

reactant: C/[C:1](=N/[NH2:2])C(S)[CH:3]=[O:4]
product: C[C@:1]1(N=[NH:2])[C@H](S)[C@H:3]1[OH:4]
bonds: broken N2–H5; formed C1–C3, O4–H5
reaction energy: 22.9 ± 0.6 kcal/mol
barrier: 32.6 ± 0.6 kcal/mol

reactant: C/C(=N/[NH2:1])[CH:2](C=O)[SH:3]
product: C/C(N=[NH:1])=[CH:2]/C=O.[SH2:3]
bonds: broken N1–H4, C2–S3; formed S3–H4
reaction energy: 28.5 ± 0.6 kcal/mol
barrier: 46.3 ± 0.6 kcal/mol

reactant: N/[N:2]=C(\C(S)C=O)[CH3:1]
product: N[NH:2]C(C(S)C=O)=[CH2:1]
bonds: broken C1–H3; formed N2–H3
reaction energy: 9.7 ± 0.6 kcal/mol
barrier: 68.1 ± 0.6 kcal/mol

reactant: C/[C:1](=N/[NH2:2])C(S)[CH:3]=[O:4]
product: C[C@:1]1(N=[NH:2])[C@H](S)[CH2:3][O:4]1
bonds: broken N2–H5; formed C1–O4, C3–H5
reaction energy: 21.9 ± 0.6 kcal/mol
barrier: 74.5 ± 2.1 kcal/mol

reactant: [N-]=[N+:3]=[N:2][CH2:1]c1ccccc1
product: N#[N:3].c1ccc([CH:1]=[NH:2])cc1
bonds: broken C1–H4, N2–N3; formed N2–H4
reaction energy: -54.8 ± 0.7 kcal/mol
barrier: 40.1 ± 2.1 kcal/mol

reactant: c1cc[cH:4]c([CH2:1][N:2]=[N+]=[N-:3])c1
product: C1=CC(=[CH2:1])[CH:4]([N:3]=[N+]=[N-:2])C=C1
bonds: broken C1–N2; formed N3–C4
reaction energy: 29.5 ± 0.7 kcal/mol
barrier: 40.5 ± 0.7 kcal/mol

reactant: [N-]=[N+:3]=[N:2][CH2:1][c:4]1ccccc1
product: N#[N:3].c1cc[c:4]([N:2]=[CH2:1])cc1
bonds: broken C1–C4, N2–N3; formed N2–C4
reaction energy: -44.8 ± 0.7 kcal/mol
barrier: 40.5 ± 2.1 kcal/mol

reactant: c1ccc([CH2:1]N=[N+]=[N-:2])cc1
product: c1ccc(/[CH:1]=N/N=[NH:2])cc1
bonds: broken C1–H3; formed N2–H3
reaction energy: 6.7 ± 0.7 kcal/mol
barrier: 55.8 ± 0.7 kcal/mol